Computed reactant, transition state and product (electronic energies, gas phase; machine-learned potential, ±6 kJ/mol)

FC(F)c1ccc(C2CO2)s1 → O=CCc1ccc(C(F)F)s1

Reactant (Å):
C -0.4 -0.6 0.9
C 0.2 -1.6 0.1
C 0.9 -1.2 -0.9
S 1.0 0.5 -1.0
C 0.0 0.6 0.4
C 1.6 -2.1 -1.9
F 3.0 -1.9 -1.8
F 1.3 -1.7 -3.2
C -0.4 2.0 0.9
C -1.8 2.4 1.1
O -1.0 1.9 2.2
H -1.0 -0.7 1.8
H -0.0 -2.7 0.3
H 1.4 -3.1 -1.8
H 0.4 2.8 0.8
H -2.0 3.4 1.0
H -2.5 1.7 0.7

Transition state (Å), 208 kJ/mol above it:
C -0.6 -0.5 0.5
C -0.2 -1.6 -0.3
C 0.8 -1.2 -1.1
S 1.3 0.4 -0.9
C 0.1 0.7 0.3
C 1.5 -2.1 -2.1
F 2.8 -1.9 -2.1
F 1.1 -1.8 -3.4
C -0.1 1.9 0.9
C -1.2 2.2 1.8
O -0.9 2.9 2.9
H -1.4 -0.6 1.3
H -0.6 -2.6 -0.3
H 1.2 -3.1 -2.0
H 0.6 2.7 0.7
H -2.0 2.8 1.2
H -1.8 1.4 2.1

Product (Å), at -91 kJ/mol:
C -1.1 -0.2 0.2
C -0.7 -1.4 -0.5
C 0.5 -1.2 -1.1
S 1.2 0.4 -0.8
C -0.2 0.8 0.1
C 1.3 -2.2 -1.9
F 2.5 -2.4 -1.5
F 1.3 -1.8 -3.2
C -0.3 2.1 0.8
C -0.2 2.0 2.3
O -1.1 2.4 3.0
H -2.0 -0.2 0.8
H -1.2 -2.3 -0.5
H 0.8 -3.2 -1.9
H 0.5 2.8 0.5
H -1.3 2.6 0.5
H 0.7 1.5 2.7

Changing bonds at start, saddle and product (Å; atoms numbered as listed): C9-O11 1.42, 2.42, 2.40; C10-H16 1.08, 1.11, 2.13; C9-H16 2.21, 2.09, 1.09